Computed activation energies (gas phase, no zero-point energy; relative to separate molecules; machine-learned potential, ±2 kJ/mol)

{"reactant": "N=C=NCF.P", "reactions_kj_mol": [{"product": "C=NC#N.F[PH4]", "barrier": 147}, {"product": "N=CN(P)CF", "barrier": 234, "type": "addition"}, {"product": "N=C(P)NCF", "barrier": 236, "type": "addition"}, {"product": "FC/N=C\\NP", "barrier": 237, "type": "addition"}, {"product": "FCN=C=NP.[H][H]", "barrier": 326}]}

---

{"reactant": "COCN=C=N.P", "reactions_kj_mol": [{"product": "COC/N=C(/N)P", "barrier": 208, "type": "addition"}, {"product": "COCNC(=N)P", "barrier": 231, "type": "addition"}, {"product": "COCN(P)C=N", "barrier": 237, "type": "addition"}, {"product": "COC/N=C/NP", "barrier": 274, "type": "addition"}]}

---

{"reactant": "CC(=O)CCN=C=N.P", "reactions_kj_mol": [{"product": "CC(=O)CCN(P)[C]N", "barrier": 172, "type": "addition"}, {"product": "CC(=O)CC/N=C(/N)P", "barrier": 200, "type": "addition"}, {"product": "CC(CCN=C=N)OP", "barrier": 272, "type": "addition"}]}

---

{"reactant": "N=C=NCC(F)(F)F.P", "reactions_kj_mol": [{"product": "N/C(P)=N/CC(F)(F)F", "barrier": 219, "type": "addition"}, {"product": "N=C(P)NCC(F)(F)F", "barrier": 234, "type": "addition"}, {"product": "FC(F)(F)C/N=C/NP", "barrier": 242, "type": "addition"}]}